Lowest calculated barriers found (gas phase, no zero-point energy; relative to separate molecules)

ClC12[CH-][S+]1O2.PCC1=CC1
* PC[C-]1CC1C1[S+]2OC12Cl, ΔE 77 ± 9 kJ/mol   activation energy 110 ± 3 kJ/mol  (addition)